Loss of carbon monoxide, calculated reaction energy (electronic energies, gas phase; reactants and products apart; closed-shell steps only; from a machine-learned potential)

(reaction energy; kcal/mol)
O=C1[C@H]2CO[C@]1(Cl)CO2>>C=C(Cl)OCC=O.[C-]#[O+]  3.7 ± 0.7
CC1SCCC(=O)C(=O)N1C>>CC1SCCC(=O)N1C.[C-]#[O+]  -0.1 ± 0.8
C=C=C(C=O)[SiH2]C>>CC#C[SiH2]C.[C-]#[O+]  -3.1 ± 0.5
CC(N)C#COC=O>>CC(N)C#CO.[C-]#[O+]  5.1 ± 0.6
O=C1[C@H]2CO[C@]1(Cl)CO2>>C=COCC(=O)Cl.[C-]#[O+]  -5.7 ± 0.7
CC1SCCC(=O)C(=O)N1C>>C=CSC(C)N(C)C=O.[C-]#[O+]  22.8 ± 0.8
O=C(O)C[NH2+][B-](F)(F)F>>OC[NH2+][B-](F)(F)F.[C-]#[O+]  18.4 ± 0.6
O=C=C1N[C@H]2O[C@@H]12>>N=C=CC=O.[C-]#[O+]  -46.8 ± 0.5
O=CN1CC1>>C1CN1.[C-]#[O+]  7.4 ± 0.4
C[C@H]1[C@H](N)[C@H]1Cl.O=COC#CF>>C[C@H]1[C@H](N)[C@H]1Cl.OC#CF.[C-]#[O+]  4.8 ± 0.8